Addition, calculated reaction energy (gas phase, electronic energies; relative to separate molecules; closed-shell steps only; ±0.8 kcal/mol)

reaction energy in kcal/mol
C=CCC.C=NCCN → CCCCC/N=C/CN: -27.8
CC(S)C(=N)S.NC1=CCC1F → C[C@@H](S)[C@@](N)(S)[C@@H]1C[C@H](F)C1=N: -19.3
C/C=C1/CC1=N.NO[C@@H]1N[C@@H]1O → C[C@H](NO[C@@H]1N[C@@H]1O)[C@H]1CC1=N: -29.8
CSC1CC1=N.OC1=C(S)CC1 → CS[C@@H]1C[C@@H]1N[C@@]1(S)CCC1=O: -37.6
C=NSC=O.N=C=NCC=N → C=NSCOC(=N)/N=C/C=N: -9.1
C=NC(=S)C#N.OCC(O)CBr → N#C/C(S)=N/C[C@@H](O)[C@@H](O)CBr: -24.6
C=Nc1ccsn1.N/C=C(\F)NO → NC(CNc1ccsn1)/C(F)=N\O: -37.2
C=C(CO)CF.C=CS/C=C\S → C=CS[C@@H](C=S)[C@@](C)(CO)CF: -24.2
C/C(N)=C(/O)S.Cc1coc(Cl)n1 → C[C@@H]1N=C(Cl)O[C@H]1[C@](C)(N)C(=O)S: -27.1
C=NC(=S)C#N.OCC(O)CBr → C/N=C(/C#N)SOCC(O)CBr: -5.3